Calculated reactions (gas phase, electronic energies; ±0.03 eV)

reactant: C/[CH:1]=C(/PO)[N:2](N)[CH2:3][OH:4]
product: C[CH2:1]/C(PO)=[N:2]/N.[CH2:3]=[O:4]
bonds: broken N2–C3, O4–H5; formed C1–H5
barrier: 1.66 eV

reactant: C/C=C(/PO)[N:1](N)[CH2:2][OH:3]
product: C/C=C(/PO)[NH:1]N.[CH2:2]=[O:3]
bonds: broken N1–C2, O3–H4; formed N1–H4
barrier: 1.89 eV

reactant: C/[CH:1]=[C:2](/PO)N(N)C[OH:3]
product: C[C@@H:1]1[C@H:2](PO)N(N)C[O:3]1
bonds: broken O3–H4; formed C1–O3, C2–H4
barrier: 3.52 eV